Calculated start, saddle point and product (gas phase, no zero-point energy; machine-learned potential, ±0.5 kcal/mol)

BN/C(C)=C/C → C[C@@H]1BN[C@H]1C

Reactant (Å):
B 0.98 -2.47 -0.53
N 0.30 -1.55 0.28
C 0.02 -0.18 0.06
C 0.54 0.38 -1.21
C -0.67 0.49 0.99
C -1.07 1.93 0.97
H 1.08 -3.58 -0.12
H 1.44 -2.13 -1.57
H -0.08 -1.89 1.15
H 0.14 -0.16 -2.07
H 0.29 1.43 -1.32
H 1.63 0.28 -1.26
H -0.99 -0.07 1.87
H -0.69 2.45 1.85
H -0.70 2.45 0.09
H -2.15 2.03 0.98

Transition state (Å), 63 kcal/mol above it:
B 0.74 -1.32 0.40
N -0.52 -1.89 -0.38
C -0.37 -0.47 -0.44
C -0.53 0.32 -1.69
C -0.17 -0.05 0.95
C 0.39 1.31 1.25
H 1.71 -1.87 0.79
H 1.17 -0.67 -0.63
H -1.22 -2.09 0.34
H -1.60 0.53 -1.80
H -0.00 1.27 -1.64
H -0.20 -0.25 -2.56
H -0.96 -0.40 1.60
H 0.73 1.37 2.28
H 1.25 1.52 0.61
H -0.34 2.11 1.09

Product (Å), at 2 kcal/mol:
B 0.43 -1.39 0.91
N 0.07 -1.59 -0.42
C -0.18 -0.17 -0.70
C -1.58 0.15 -1.15
C 0.18 0.18 0.77
C 1.35 1.14 0.96
H 0.78 -2.17 1.73
H 0.55 0.24 -1.41
H -0.01 -2.35 -1.08
H -2.30 -0.24 -0.43
H -1.72 1.22 -1.24
H -1.80 -0.30 -2.12
H -0.70 0.55 1.31
H 1.62 1.22 2.01
H 2.24 0.78 0.43
H 1.12 2.14 0.60

Changing bonds at start, saddle and product (Å; atoms numbered as listed): B1–H8 1.19, 1.29, 2.84; B1–C5 3.71, 1.65, 1.60; C3–H8 2.91, 1.56, 1.09